Lowest calculated barriers found (electronic energies, gas phase; products apart; ±0.6 kcal/mol)

reaction, barrier, reaction energy (kcal/mol)
C[C@H](Cl)N(C)[C@@](C)(O)F -> C/C=N\C.CC(=O)F.Cl | 19.5 | 24.9
C[C@H](Cl)N(C)[C@@](C)(O)F -> C=CN(C)C(C)(O)F.Cl | 22.6 | 19.8
C[C@H](Cl)N(C)[C@@](C)(O)F -> CC(=O)N(C)C(C)Cl.F | 26.4 | -0.8
N[C@H]1OP(Cl)C2=C(Br)C[C@H]21 -> N=CC1CC(Br)=C1P(O)Cl | 24.3 | -6.8
N[C@H]1OP(Cl)C2=C(Br)C[C@H]21 -> Cl.N[C@H]1OP=C2C(Br)=C[C@H]21 | 54.7 | 41.4
N[C@H]1OP(Cl)C2=C(Br)C[C@H]21 -> N=C[C@@H]1C[C@@H](Br)/C1=[P+](/[O-])Cl | 58.0 | 13.1
N[C@H]1OP(Cl)C2=C(Br)C[C@H]21 -> N=COP(Cl)C1=CCC1Br | 60.2 | 5.7
N[C@H]1OP(Cl)C2=C(Br)C[C@H]21 -> N[C@@H](O)[C@@H]1C=C(Br)/C1=P/Cl | 68.3 | 22.1
C[C@H](O)[C@](C)(N)S -> C[C@H](O)[C@](C)([NH3+])[S-] | 26.6 | 14.2
C[C@H](O)[C@](C)(N)S -> C=CC(C)(N)S.O | 70.1 | 16.8
C[C@H](O)[C@](C)(N)S -> CC(=O)C(C)(N)S.[H][H] | 88.3 | 23.2
C[C@H](O)[C@](C)(N)S -> CC(N)S.CC=O | 92.5 | 17.2
CC/C=C(\C)OCCN -> C=CN.CCCC(C)=O | 49.2 | -1.7
CC/C=C(\C)OCCN -> C=CO/C(C)=C/CC.N | 71.3 | 13.2
CC/C=C(\C)OCCN -> C=CN.CC/C=C(\C)O | 72.5 | 9.9
CC/C=C(\C)OCCN -> C/C=C\CC.NCC=O | 100.2 | 9.4